Calculated relative energies of isomers, kcal/mol (gas phase, electronic energies; best shapes found; ±0.6 kcal/mol)

isomer,energy
CC(=O)C1CCNC1,0.0
C=C1CCNC1(C)O,6.0
C=C(CCN)C(C)=O,7.3
C/C(O)=C1/CCNC1,9.3
CC1(O)C/C1=C/CN,39.6
C/C([O-])=C1\CC[NH2+]C1,41.9

---

isomer,energy
CC(N)(S)C=O,0.0
CSC(N)C=O,1.2
CSC(=N)CO,2.7
CS/C(N)=C\O,7.0
C[SH+]/C([NH-])=C\O,69.4

---

isomer,energy
CC/N=C(/C)[SiH2]Br,0.0
CC/N=C(\Br)[SiH2]C,16.5
CCN/C(Br)=[SiH]/C,48.3

---

isomer,energy
C=C1SC[C@H](Cl)[C@]2(C[C@@H]2C)S1,0.0
C=C(Cl)[C@@]1(SC(C)=S)C[C@@H]1C,10.0
CC(=S)SC/C(Cl)=C1/CC1C,19.3
C=C(S)S[C@]1(C(=C)Cl)C[C@@H]1C,21.2

---

isomer,energy
CCN(O)/C=N\C(=O)C#N,0.0
CC/[N+]([O-])=C/N=C(/O)C#N,14.4
CCO/C(C#N)=N\C=N\O,20.8

---

isomer,energy
C=C=C([SiH2]O)C(=C)N,0.0
C=C=C1[SiH2]OCC1N,5.0
CC#C[SiH2]OCC=N,8.1
C=C=C[SiH2]OCC=N,15.8